Computed activation energies (gas phase, no zero-point energy; closed-shell steps only)

C#CC(=[O:1])[NH:2]S>>C#C/C([OH:1])=[N:2]\S
broken N2–H3; formed O1–H3
activation energy 1.88 ± 0.02 eV

O=[C:2](C#[CH:1])[NH:3]S>>O=[C:2]=C=[CH:1][NH:3]S
broken C2–N3; formed C1–N3
activation energy 2.77 ± 0.02 eV

S[NH:4]C([C:2]#[CH:1])=[O:3]>>S/[N:4]=C1/[C:2](=[CH2:1])[O:3]1
broken N4–H5; formed C1–H5, C2–O3
activation energy 3.19 ± 0.02 eV


CN(C)CC(=O)/C=[C:1](\[O-])[CH2:2][CH2:3][O:4]C>>CN(C)CC(=O)/C=[C:1](\[O-])[O:4]C.[CH2:2]=[CH2:3]
broken C1–C2, C3–O4; formed C1–O4
activation energy 3.29 ± 0.04 eV